Loss of carbon monoxide, calculated barrier and reaction energy (gas phase, no zero-point energy; reactants and products apart; closed-shell steps only; machine-learned potential, ±2 kJ/mol)

barrier, reaction energy in kJ/mol
NC(Br)O[SiH3].O=[C-]C12C[S+]1O2>>C=C=O.NC(Br)O[SiH2]S.[C-]#[O+]  93  -316
COC(=S)N=C=C=O>>COC(=S)C#N.[C-]#[O+]  158  -169
CNSC(=O)C(=O)F>>CNSC(=O)F.[C-]#[O+]  250  4
N[C@]1(Br)C[C@@H]1OC=O>>N[C@]1(Br)C[C@@H]1O.[C-]#[O+]  282  41
O=C(Cl)C1(CO)CN1>>OCC1(Cl)CN1.[C-]#[O+]  301  47
C[C@H]1C(=O)C(N)(N)CO[C@H]1C>>CCC(C)OCC(=N)N.[C-]#[O+]  383  43